Calculated reactions (gas phase, electronic energies; closed-shell steps only; machine-learned potential)

reaction, barrier (kcal/mol)
C=CCC#COC(C)CC >> C/C=C\C.C=CCC=C=O  33.8 ± 0.4
C=CCC#COC(C)CC >> C/C=C/C.C=CCC=C=O  34.5 ± 0.4
C=CCC#COC(C)CC >> C=CCC.C=CCC=C=O  35.4 ± 0.4
C=CCC#COC(C)CC >> C/C=C/C.C=CCC#CO  59.0 ± 0.4
C=CCC#COC(C)CC >> C=CCC.C=CCC#CO  59.3 ± 0.4
C=CCC#COC(C)CC >> C=C/C=C\[C]OC(C)CC  63.2 ± 0.4
C=CCC#COC(C)CC >> C#C.C=C=COC(C)CC  68.6 ± 0.4
C=C(N)C(C)(Cl)CC(=S)OC >> C=C(N)C(=C)CC(=S)OC.Cl  54.8 ± 0.8
C=C(N)C(C)(Cl)CC(=S)OC >> C=C(N)/C(C)=C/C(=S)OC.Cl  57.9 ± 0.8
C=C(N)C(C)(Cl)CC(=S)OC >> CO[C@H]1C[C@@](C)(Cl)C(=N)CS1  59.0 ± 0.8
C=C(N)C(C)(Cl)CC(=S)OC >> COC(=S)CC(C)(Cl)C(C)=N  67.0 ± 0.8
C=C(N)C(C)(Cl)CC(=S)OC >> COC1=C[C@](C)(Cl)[C@H](N)CS1  77.1 ± 0.8
C=CNBC(N)=O >> NC(=O)[BH-]1CC=[NH+]1  35.2 ± 0.5
C=CNBC(N)=O >> C=CNBC(=N)O  44.0 ± 0.5
C=CNBC(N)=O >> C/C=[NH+]\[BH-]1OC1=N  55.0 ± 0.5
C=CNBC(N)=O >> NC(=O)B1CCN1  72.8 ± 0.5
C=CNBC(N)=O >> CC1NBC(=N)O1  75.1 ± 0.5
C=CNBC(N)=O >> N=C1BNCCO1  82.9 ± 0.5
C=CNBC(N)=O >> NC1=[O+]CC=N[BH2-]1  86.9 ± 2.1
NC(O)C(=O)OCCl >> N.O=CC(=O)OCCl  40.1 ± 0.6
NC(O)C(=O)OCCl >> C=O.NC(O)C(=O)Cl  47.4 ± 0.6
NC(O)C(=O)OCCl >> N=CC(=O)OCCl.O  60.4 ± 0.6
NC(O)C(=O)OCCl >> N/C(O)=C(\O)OCCl  83.8 ± 0.6
CCN(C)C(N)C(C)=O >> CC(=O)C=N.CCNC  56.1 ± 0.6
CCN(C)C(N)C(C)=O >> C/C(O)=C/N.C=NCC  59.3 ± 0.6
CCN(C)C(N)C(C)=O >> C=C.CNC(N)C(C)=O  70.0 ± 0.6
CCN(C)C(N)C(C)=O >> C=C(O)C(N)N(C)CC  73.7 ± 0.7
C#CC1=C(S)OCC1C >> C=C=C1C(=S)OCC1C  27.4 ± 0.6
C#CC1=C(S)OCC1C >> C#CC(=C=S)C(C)CO  44.7 ± 0.6
C#CC1=C(S)OCC1C >> C#C[C@H]1C(=S)OC[C@@H]1C  53.7 ± 0.6
C#CC1=C(S)OCC1C >> C#CC(C(=O)S)=C(C)C  59.7 ± 0.6
C#CC1=C(S)OCC1C >> C=C=C=C(S)OCC=C  60.8 ± 0.7
C#CC1=C(S)OCC1C >> C#C[C@]12C[C@H]1CO[C@@H]2S  90.1 ± 2.1
C1C[C@H]2O[C@H]2N1 >> O=C1CCNC1  35.0 ± 0.4
C1C[C@H]2O[C@H]2N1 >> O=CC1CCN1  56.7 ± 0.4
C1C[C@H]2O[C@H]2N1 >> OC1C=NCC1  58.3 ± 0.4
C1C[C@H]2O[C@H]2N1 >> OC1C=CCN1  62.9 ± 0.4
C1C[C@H]2O[C@H]2N1 >> O=C1CCCN1  68.2 ± 2.0
OC([SiH3])C#CS >> OC=C=C([SiH3])S  42.5 ± 0.4
OC([SiH3])C#CS >> OC([SiH3])C=C=S  44.2 ± 0.4
OC([SiH3])C#CS >> O/C([SiH3])=C\[C]S  61.1 ± 0.4
OC([SiH3])C#CS >> SC#CC1O[SiH2]1.[H][H]  63.5 ± 0.4
OC([SiH3])C#CS >> OC(S)=C=C[SiH3]  67.7 ± 0.4
OC([SiH3])C#CS >> C#CS.O=C[SiH3]  78.8 ± 0.4
COC[S+]=C=NCN >> C=O.C[NH2+]CN=C=S  58.0 ± 0.6
NC1=NNCC1 >> N=C1CCNN1  57.2 ± 0.4
NC1=NNCC1 >> NC1=CC[NH2+][N-]1  58.8 ± 0.4
NC1=NNCC1 >> NC1C[CH-][NH+]=N1  61.6 ± 0.5
NC1=NNCC1 >> N[C@]12C[C@H]1NN2  95.4 ± 0.5
NC1=NNCC1 >> CCNN=C=N  99.9 ± 0.4
NC1=NNCC1 >> NC1CCN=N1  112.0 ± 2.1
C=CC/C(CC(=O)O)=N\O >> C=CCC(=C)NO.O=C=O  31.8 ± 0.7
C=CC/C(CC(=O)O)=N\O >> CC1CC(CC(=O)O)=NO1  52.0 ± 0.7
C=CC/C(CC(=O)O)=N\O >> O=C1C/C(=N/O)CCCO1  57.7 ± 0.7
C=CC/C(CC(=O)O)=N\O >> C=CC/C(C=C(O)O)=N\O  73.5 ± 0.7
C/C(N)=C\P(N)C(=N)O >> C/C(N)=C\P(=[NH2+])=C(\N)[O-]  36.3 ± 0.6
C/C(N)=C\P(N)C(=N)O >> CC(N)/C=P/N.N=C=O  49.7 ± 0.6
C/C(N)=C\P(N)C(=N)O >> CC(=N)/C=P/C(=N)O.N  53.9 ± 0.6
C/C(N)=C\P(N)C(=N)O >> C=C(N)/C=P/N.N=CO  62.2 ± 0.6
C/C(N)=C\P(N)C(=N)O >> C/C(N)=C\P(N)C#N.O  62.3 ± 0.6